Easiest reactions found, calculated (electronic energies, gas phase; reactants and products apart; closed-shell steps only; ±0.03 eV)

reaction, reaction energy, barrier (eV)
CCC1=C([SiH3])C(F)=C(C)PC1>>C=C(CC)/C([SiH3])=C(/F)C(C)=P  1.12  1.79
CCC1=C([SiH3])C(F)=C(C)PC1>>CCC1=CPC(C)C(F)=C1[SiH3]  0.04  1.99
CCC1=C([SiH3])C(F)=C(C)PC1>>CCC1=CP[C@@]2(C)[C@H](F)[C@@]12[SiH3]  0.52  2.77
CCC1=C([SiH3])C(F)=C(C)PC1>>C=C1PCC(CC)C([SiH3])=C1F  0.12  3.05
CCC1=C([SiH3])C(F)=C(C)PC1>>CCC1=CPC(C)=C=C1[SiH3].F  1.97  4.12
O.O=S(=O)(Cl)CC(F)F>>Cl.O=S(=O)(O)CC(F)F  -0.31  1.89
O.O=S(=O)(Cl)CC(F)F>>O=S(O)(O)(Cl)CC(F)F  1.38  2.20
O.O=S(=O)(Cl)CC(F)F>>Cl.O=S=O.OCC(F)F  0.09  2.92
O.O=S(=O)(Cl)CC(F)F>>O=S(O)Cl.OCC(F)F  0.22  2.94
O.O=S(=O)(Cl)CC(F)F>>CC(F)F.O=S(=O)(O)Cl  -0.14  4.16
C=C[C@@H]1N[C@@H](O)O1>>C=CC(O)NC=O  -1.11  1.94
C=C(C)CC(=O)N(C)COC(C)=O>>C=C(C)CC(=O)N(C)CO.C=C=O  1.59  3.33
C=C(C)CC(=O)N(C)COC(C)=O>>CC(=O)OCN(C)C(=O)C=C(C)C  -0.11  3.42
C=C(C)CC(=O)N(C)COC(C)=O>>C=NC(=O)CC(=C)C.COC(C)=O  1.24  4.21
C=C(C)CC(=O)N(C)COC(C)=O>>CC(=O)OCC1(C)CC(=O)N(C)C1  -0.92  4.34
COO.O=S(=O)(Cl)CCl>>COOS(=O)(O)(Cl)CCl  1.22  1.74
COO.O=S(=O)(Cl)CCl>>COOS(=O)(=O)CCl.Cl  -0.38  1.75
O=S1(=O)CCC=C1[SiH3]>>O=S1(O[SiH3])=C=CCC1  1.59  1.82
O=S1(=O)CCC=C1[SiH3]>>O=S1(O)=C([SiH3])C=CC1  1.68  2.55
O=S1(=O)CCC=C1[SiH3]>>C/C=C\C([SiH3])=S(=O)=O  1.27  3.90
O=S1(=O)CCC=C1[SiH3]>>O=S1(O)=CCC=C1[SiH3]  1.92  3.99
NOC(F)C(=O)CO>>OC[C@@]1(O)NO[C@H]1F  0.40  2.11
NOC(F)C(=O)CO>>NC(=O)CO.O=CF  -2.21  2.30
NOC(F)C(=O)CO>>NOC(F)/C(O)=C\O  0.43  3.33
NOC(F)C(=O)CO>>C=O.NOCF.[C-]#[O+]  1.04  3.39
NOC(F)C(=O)CO>>NO/C(F)=C(\O)CO  0.75  3.51
O=S(=O)(Cl)CCl.[SiH4]>>O=[SH](Cl)(CCl)O[SiH3]  0.15  2.03
O=S(=O)(Cl)CCl.[SiH4]>>O=[SH](=O)CCl.[SiH3]Cl  -1.13  2.45
O=S(=O)(Cl)CCl.[SiH4]>>O=S(O)CCl.[SiH3]Cl  -1.45  3.33